Easiest reactions found, calculated (gas phase, no zero-point energy; relative to separate molecules; products apart, ions in contact)

# CN(OC=O)SN=O

| product | barrier (kcal/mol) | reaction energy (kcal/mol) |
|---|---|---|
| C/N=S(#[N+][O-])/OC=O | 31.6 ± 0.6 | -2.1 ± 0.6 |
| C/N=[S+]\OC=O.[N-]=O | 31.7 ± 0.6 | -5.6 ± 2.1 |
| CN=O.O=CON=S | 54.2 ± 0.6 | 26.8 ± 0.6 |
| CN=O.O=CSN=O | 62.9 ± 0.6 | 21.9 ± 0.6 |

* * *

# C/N=C/[C@@H](N)[C@H](C)S

| product | barrier (kcal/mol) | reaction energy (kcal/mol) |
|---|---|---|
| CN[C@@H]1S[C@@H](C)[C@@H]1N | 32.2 ± 0.6 | 0.2 ± 0.6 |
| CC=S.CN/C=C/N | 35.3 ± 0.6 | 29.3 ± 0.6 |
| C/C=C(N)/C=N/C.S | 69.0 ± 0.6 | 10.3 ± 0.6 |
| CN/C=C(/N)C(C)S | 70.2 ± 0.6 | 5.1 ± 0.6 |
| C/N=[C-]/[C@@H]([NH3+])[C@H](C)S | 71.0 ± 0.6 | 64.8 ± 0.6 |
| C[C@@H]1SN(C)C[C@H]1N | 79.8 ± 0.6 | 3.4 ± 0.6 |
| C=N/C=C/C(C)S.N | 83.7 ± 0.6 | 16.6 ± 0.6 |

* * *

# CO[C@@]1(F)CCC[C@@H](O)C1

| product | barrier (kcal/mol) | reaction energy (kcal/mol) |
|---|---|---|
| COC1=CCCC(O)C1.F | 53.9 ± 0.7 | 20.6 ± 0.7 |
| COC1(F)C=CCCC1.O | 75.6 ± 0.7 | 16.7 ± 0.7 |
| CO.OC1CCC=C(F)C1 | 81.2 ± 0.7 | 27.6 ± 0.7 |
| CO.OC1C=C(F)CCC1 | 83.0 ± 0.7 | 28.1 ± 0.7 |
| COC(C)(F)CCCC=O | 93.8 ± 0.7 | 13.2 ± 0.7 |

* * *

# CO/C(CN)=C(\O)C(C)=O

| product | barrier (kcal/mol) | reaction energy (kcal/mol) |
|---|---|---|
| COC1=C(O)C(C)(O)NC1 | 40.5 ± 0.7 | -2.2 ± 0.7 |
| CO[C@@]1(CN)C(=O)[C@@]1(C)O | 44.5 ± 0.7 | 37.2 ± 0.7 |
| CO/C(=C\N)C(=O)C(C)O | 59.5 ± 0.7 | -4.7 ± 0.7 |
| CO[C@@]1([C@@H](O)C(C)=O)CN1 | 76.6 ± 0.8 | 13.2 ± 0.7 |

* * *

# CC(C)N(C(C)O)N(F)Cl

| product | barrier (kcal/mol) | reaction energy (kcal/mol) |
|---|---|---|
| CC(C)/[NH+]=N\Cl.CC=O.[F-] | 54.7 ± 0.7 | 7.6 ± 0.7 |

* * *

# N=C=C(N)N.O=c1o[nH]cc1O

| product | barrier (kcal/mol) | reaction energy (kcal/mol) |
|---|---|---|
| N=C(N)C(=N)C1(O)CNOC1=O | 26.9 ± 0.8 | -47.3 ± 0.9 |